Calculated barriers for different R in [R]C=CC=C with hydrogen bromide (addition) (gas phase, no zero-point energy; relative to separate molecules; lowest routes found; from a machine-learned potential)

R = 2-oxopropyl: Br.C=C/C=C/CC(C)=O → CC(=O)C/C=C/C(C)Br

R,barrier / kcal/mol,reaction energy / kcal/mol
methoxymethyl,28.6 ± 0.7,-19.2 ± 0.6
fluoromethyl,30.5 ± 0.6,-19.2 ± 0.5
isopropyl,26.5 ± 0.6,-19.4 ± 0.6
methylthio,23.3 ± 0.5,-17.4 ± 0.5
cyanomethyl,31.7 ± 0.6,-18.9 ± 0.6
4-fluorophenyl,25.4 ± 1.0,-18.8 ± 0.9
hydroxymethyl,29.7 ± 0.6,-19.3 ± 0.5
cyano,34.4 ± 2.1,-17.8 ± 0.5
2-oxopropyl,26.1 ± 0.7,-19.5 ± 0.7